Easiest reactions found, calculated (gas phase, no zero-point energy; reactants and products apart; ±3 kJ/mol)

**C#[N+][O-].CC(=O)OC#N**

| product | barrier (kJ/mol) | reaction energy (kJ/mol) | kind |
|---|---|---|---|
| CC(=O)Oc1ncno1 | 63 | -262 | [3+2] cycloaddition |
| CC(=O)O/N=C\N=C=O | 95 | -238 |  |
| C=C=O.N#CO/C=N\O | 188 | +52 |  |
| CC(=O)OC#N.[C-]#[N+]O | 216 | +61 | hydrogen shift, carried by another molecule |